Isomers by computed energy, kcal/mol (gas phase, electronic energies; best shapes found; ±0.6 kcal/mol)

isomer,energy
NCCOCOCC(N)=O,0
N=C(O)COCOCCN,12
NCCOCO/C=C(\N)O,25

isomer,energy
C/C=C1\CC(F)=NCO1,0
C=CC(=O)C/C(F)=N/C,3
C=N[C@]1(F)CC(=O)[C@H]1C,8

isomer,energy
CBNC(C)c1ccncc1,0
CBNCCc1ccncc1,0
C[BH2-][NH+]1CC1c1ccncc1,49
C[BH2-]N/C=C/C1=CC=[N+]=CC1,58
C[BH2-]C/[NH+]=C/c1ccncc1,68

isomer,energy
C=C(C)C(=C)/C(N)=N\O,0
C=C(C)C(=C)C(=N)NO,3
C=C(C)C(=C)/C(N)=[NH+]/[O-],4
C=C(C)C(=C)C1(N)NO1,15
CC1=C(C2(N)NO2)CC1,23

isomer,energy
C/N=C1/COCO1,0
COCOCC#N,7
COC1N[C]CO1,34

isomer,energy
COCOCOCC(C)=O,0
COCOCOCCC=O,7
COCOCO/C=C\CO,15
COCOCO/C=C/CO,17
COCOCOCC1CO1,28
COC[O+]1COCC1C[O-],73